Computed reactions, easiest found (electronic energies, gas phase; products apart; machine-learned potential, ±0.03 eV)

product, reaction energy, barrier (eV)

Reactions of CC1(O)C(=O)NC[SiH2]C1=S
CC1(O)C(=S)[SiH2]CN=C1O	0.56	2.04
C/C(O)=C(\S)[SiH2]CN=C=O	0.19	2.16
CC(=O)C(=O)NC[SiH2]C=S	0.25	2.81
C[C@]1(O)C(=O)N2C[SiH2][C@]21S	1.28	2.89
C=C1C(=O)NC[SiH2]C1=S.O	0.58	3.03